Addition: 19 computed examples (gas phase, no zero-point energy; relative to separate molecules; closed-shell steps only; ±0.04 eV)

barrier in eV
CCC=C=C=O.S=C1NCS1 | CCCC(=C=O)SC1=NCS1 | 1.29
CC1=NBON1.COc1no[nH]sn1S | COc1non(N2BONC2C)sn1S | 3.11
CCS/N=C\N.FC1=COCN1 | CCSN[C@H](N)[C@H]1OCN=C1F | 1.15
CC/C=N\C=O.ClC#CC1=CS1 | CCC(N=C=O)/C(=C/Cl)C1=CS1 | 1.21
C=CSCS.O=C1CNN1F | C=CSCSC1(O)CNN1F | 1.67
C1CC2CN2N1.CSNC=O | CSN[C@H](O)[C@]12CCNN1C2 | 3.44
CCC(O)CP.CN(N)C(O)=S | CC[C@H](O)CPS[C@H](O)N(C)N | 2.58
N#CSCCF.S=CC1=CS1 | FCC[S+]=C=NC1S/C1=C\[S-] | 0.59
Cc1cc(N)no1.O=C1CCCO1 | Cc1cc(NC2(O)CCCO2)no1 | 1.85
C1CP2OC12.C=C=C=NBC | CBN=C=CC[C@H]1C[C@@H]2OP12 | 3.29
C1=C[C@@H]2C[C@H]1C2.CC/C=N\N | CC[C@H](N=N)[C@H]1C[C@@H]2C[C@H]1C2 | 1.02
C=C(N)SN.O=c1o[nH]cc1O | N=C(CC1(O)CNOC1=O)SN | 1.35
CC1=C(Cl)P1C.C[Si]1(O)CC1=S | C[C@H]1P(C)[C@]1(Cl)SC1=C[Si@]1(C)O | 0.92
C=C1CC1(O)F.C=C1NC1=C | C=C1N=C1C[C@]1(C)C[C@]1(O)F | 0.90
C/N=C(/C)C=O.C=CC#CPC | C=NC(C)(C=O)CCC#CPC | 1.29
CC1BOCO1.[C-]#[N+]C(N)C=N | [C-]#[N+][C@H](N)CNB1OCO[C@H]1C | 0.89
N#C[N+]1=C=CN=C1[O-].NOC1=NCC1 | N#CN1C(=O)N=C[C@H]1[C@@H]1CC(ON)=N1 | 0.30
ClC1=CSCC1.SC1=CSC1 | S=C1CS[C@H]1[C@@]1(Cl)CCSC1 | 0.96
C=C=CSC.CCO/C=N/C | C=C[C@H](SC)[C@@H](N=C)OCC | 1.78